Loss of formaldehyde, calculated (electronic energies, gas phase; products apart; closed-shell steps only)

(barrier, reaction energy; kcal/mol)
- C=C(N)C(O)(CC)CO → C=O.CC/C(O)=C(/C)N: 38 ± 1, 24 ± 1
- OCCC=C=CF → C=C/C=C/F.C=O: 41 ± 1, 2 ± 1
- OCC=C=CCC1CO1 → C#CCCC1CO1.C=O: 49 ± 1, 22 ± 1
- COC=C=CC[SiH3] → C#CCC[SiH3].C=O: 54 ± 1, 13 ± 1
- COC=C=CCS(C)(=O)=O → C#CCCS(C)(=O)=O.C=O: 57 ± 1, 12 ± 1
- C=C1NCOC1OC → C=O.COC1CC1=N: 69 ± 1, 52 ± 1
- C=C=CCCOC → C=CC(=C)C.C=O: 83 ± 1, -7 ± 1
- OCC=C=CCC1CO1 → C=C=CCC1CO1.C=O: 87 ± 1, 22 ± 1
- CN(S)C=O → C=O.CN=S: 88 ± 1, 53 ± 2
- CC=C=CCCO → C=O.CC=C=CC: 93 ± 1, 19 ± 1